Computed reactions, easiest found (electronic energies, gas phase; relative to separate molecules; products apart, ions in contact; closed-shell steps only)

reactant: CO/C([NH-])=N\CCC#N
product: COCCN=C=N.[C-]#N
barrier: 275 ± 3 kJ/mol
reaction energy: +98 ± 3 kJ/mol

reactant: CO/C([NH-])=N\CCC#N
product: N#CCCN=C=N.[CH2-]O
barrier: 357 ± 3 kJ/mol
reaction energy: +263 ± 3 kJ/mol

reactant: C/C=C(\O)C(=O)F
product: C[C@@H]1C(=O)[C@@]1(O)F
barrier: 238 ± 2 kJ/mol
reaction energy: +197 ± 2 kJ/mol

reactant: C/C=C(\O)C(=O)F
product: CCC(=O)C(=O)F
barrier: 319 ± 2 kJ/mol
reaction energy: +5 ± 2 kJ/mol

reactant: C/C=C(\O)C(=O)F
product: C=C/C(O)=C(\O)F
barrier: 367 ± 2 kJ/mol
reaction energy: +129 ± 2 kJ/mol

reactant: O=NSC1(F)OCP[SiH2]1
product: O=N[SiH2]PCOC(F)=S
barrier: 98 ± 3 kJ/mol
reaction energy: +42 ± 9 kJ/mol

reactant: O=NSC1(F)OCP[SiH2]1
product: O=N[Si@@H]1PCO[C@]1(F)S
barrier: 223 ± 9 kJ/mol
reaction energy: +8 ± 9 kJ/mol

reactant: O=NSC1(F)OCP[SiH2]1
product: C=P[SiH2]C(O)(F)SN=O
barrier: 236 ± 3 kJ/mol
reaction energy: +45 ± 3 kJ/mol

reactant: CCP(C)S.COB1C=C1C
product: C=C(C)B(OC)SP(C)CC
barrier: 118 ± 3 kJ/mol
reaction energy: -220 ± 3 kJ/mol

reactant: CCP(C)S.COB1C=C1C
product: COB=C(C)CC(C)P(C)S
barrier: 284 ± 9 kJ/mol
reaction energy: -18 ± 3 kJ/mol

reactant: CCP(C)S.COB1C=C1C
product: COB=C(C)CCCP(C)S
barrier: 286 ± 3 kJ/mol
reaction energy: -4 ± 3 kJ/mol

reactant: CCP(C)S.COB1C=C1C
product: CCP(S)CC(C)C=BOC
barrier: 311 ± 3 kJ/mol
reaction energy: -14 ± 3 kJ/mol

reactant: C1CC2CNCC2=N1
product: C=NCC1=NCCC1
barrier: 290 ± 9 kJ/mol
reaction energy: +29 ± 2 kJ/mol

reactant: C1CC2CNCC2=N1
product: C1C[C@@H]2CN3C[C@@]23N1
barrier: 346 ± 3 kJ/mol
reaction energy: +139 ± 2 kJ/mol

reactant: C1CC2CNCC2=N1
product: C=NC1CNCC1=C
barrier: 349 ± 2 kJ/mol
reaction energy: +81 ± 2 kJ/mol

reactant: C1CC2CNCC2=N1
product: C=C1NCCC1C=N
barrier: 349 ± 9 kJ/mol
reaction energy: +18 ± 2 kJ/mol

reactant: C1CC2CNCC2=N1
product: C1=C2NCCC2CN1
barrier: 369 ± 2 kJ/mol
reaction energy: +33 ± 2 kJ/mol

reactant: C=C(C)CC1=COC1(N)N
product: C=C(C)CC(C=O)=C(N)N
barrier: 15 ± 3 kJ/mol
reaction energy: -149 ± 3 kJ/mol

reactant: C=C(C)CC1=COC1(N)N
product: C#CCC(=C)C.NC(N)=O
barrier: 198 ± 3 kJ/mol
reaction energy: -33 ± 3 kJ/mol

reactant: C=C(C)CC1=COC1(N)N
product: C#CC.C=C1COC1(N)N
barrier: 302 ± 3 kJ/mol
reaction energy: +145 ± 3 kJ/mol

reactant: C/N=N/C(Br)=C=O
product: CN1N=C(Br)C1=O
barrier: 71 ± 2 kJ/mol
reaction energy: -18 ± 2 kJ/mol

reactant: C/N=N/C(Br)=C=O
product: CN(Br)N=C=C=O
barrier: 175 ± 9 kJ/mol
reaction energy: +119 ± 2 kJ/mol

reactant: C/N=N/C(Br)=C=O
product: C=NNC(Br)=C=O
barrier: 286 ± 2 kJ/mol
reaction energy: +22 ± 2 kJ/mol

reactant: C=CO[C@@H](C)[C@@](N)(CN)ON
product: C=COC(C)C(=N)CN.[NH3+][O-]
barrier: 134 ± 3 kJ/mol
reaction energy: +166 ± 3 kJ/mol

reactant: C=CO[C@@H](C)[C@@](N)(CN)ON
product: C=CO/C(C)=C(/N)CN.NO
barrier: 215 ± 3 kJ/mol
reaction energy: +75 ± 3 kJ/mol

reactant: C=CO[C@@H](C)[C@@](N)(CN)ON
product: C[C@@H]1O[C@H](C)[C@@H](N)[C@@]1(N)ON
barrier: 364 ± 3 kJ/mol
reaction energy: -91 ± 3 kJ/mol

reactant: C/C(=N\N)C(O)CBr
product: C[C@@]1(NN)O[C@H]1CBr
barrier: 189 ± 2 kJ/mol
reaction energy: +89 ± 2 kJ/mol

reactant: C/C(=N\N)C(O)CBr
product: Br.C/C(CC=O)=N\N
barrier: 203 ± 2 kJ/mol
reaction energy: +53 ± 2 kJ/mol

reactant: C/C(=N\N)C(O)CBr
product: C/C(=N\N)C(Br)CO
barrier: 237 ± 2 kJ/mol
reaction energy: -1 ± 2 kJ/mol

reactant: C/C(=N\N)C(O)CBr
product: C/C(NN)=C(\O)CBr
barrier: 282 ± 2 kJ/mol
reaction energy: +55 ± 2 kJ/mol

reactant: C/C(=N\N)C(O)CBr
product: CC(/C=C/Br)=N\N.O
barrier: 304 ± 3 kJ/mol
reaction energy: +60 ± 2 kJ/mol

reactant: C/C(=N\N)C(O)CBr
product: CC(/C=C\Br)=N\N.O
barrier: 312 ± 2 kJ/mol
reaction energy: +69 ± 2 kJ/mol

reactant: C/C(=N\N)C(O)CBr
product: C/C(C=O)=N\N.CBr
barrier: 383 ± 2 kJ/mol
reaction energy: +53 ± 2 kJ/mol

reactant: C/C(=N\N)C(O)CBr
product: C/C=N\N.O=CCBr
barrier: 386 ± 2 kJ/mol
reaction energy: +94 ± 2 kJ/mol

reactant: C1=C2ONC2NO1
product: O=C1[C@@H]2NO[C@H]1N2
barrier: 48 ± 9 kJ/mol
reaction energy: -241 ± 2 kJ/mol

reactant: C1=C2ONC2NO1
product: O=C[C@@]12N[C@@H]1NO2
barrier: 66 ± 9 kJ/mol
reaction energy: -176 ± 2 kJ/mol

reactant: C=C(C)C(CNN)C(C)C
product: C=C(C)C(C=N)C(C)C.N
barrier: 316 ± 3 kJ/mol
reaction energy: -55 ± 3 kJ/mol

reactant: C=C(C)C(CNN)C(C)C
product: CC(C)[C@@H]1CNNC[C@@H]1C
barrier: 390 ± 3 kJ/mol
reaction energy: -44 ± 3 kJ/mol

reactant: C=C(C)C(CNN)C(C)C
product: C=C(C)CC(C)C.C=NN
barrier: 404 ± 3 kJ/mol
reaction energy: +54 ± 3 kJ/mol

reactant: C=CC(=N)CC(=C)C
product: C=C1CC(=N)C(C)C1
barrier: 212 ± 2 kJ/mol
reaction energy: -68 ± 2 kJ/mol